Calculated reactions, lowest barriers found (gas phase, no zero-point energy; products apart; closed-shell steps only; machine-learned potential)

**C[C@@H](N)[C@@H]1CCNO1**
→ C[C@@H](N)[C@@H](O)CC=N: reaction energy -30.2 ± 0.6 kcal/mol   Ea = 61.6 ± 2.1 kcal/mol

**CN(O)C1(C)CCN1**
→ C=NC1(C)CCN1.O: reaction energy -20.8 ± 0.6 kcal/mol   Ea = 61.8 ± 0.6 kcal/mol
→ CC1=NCC1.CNO: reaction energy 20.1 ± 0.6 kcal/mol   Ea = 62.2 ± 0.6 kcal/mol
→ C=C(C)N(C)O.C=N: reaction energy 19.4 ± 0.6 kcal/mol   Ea = 66.6 ± 2.1 kcal/mol
→ C=C.CC(=N)N(C)O: reaction energy 7.1 ± 0.6 kcal/mol   Ea = 70.1 ± 2.1 kcal/mol